Calculated relative energies of isomers, kJ/mol (gas phase, no zero-point energy; best shapes found; ±1.4 kJ/mol)

| isomer | energy |
|---|---|
| CC(=O)C(=O)OC=O | 0 |
| O=COC(=O)C1CO1 | 103 |
| O=COCC1OC1=O | 106 |
| O=CO/C(O)=C1/CO1 | 218 |
| O=CO[C@@]1(O)[C@@H]2O[C@@H]21 | 304 |